Isomers, calculated energies in kJ/mol (electronic energies, gas phase; best shapes found)

| isomer | energy |
|---|---|
| C=C(N)C(=N)NC(C)CC | 0 |
| CCC(C)/N=C(/N)C(C)=N | 2 ± 3 |
| C=C(N)/C(N)=N\C(C)CC | 14 ± 3 |

---

| isomer | energy |
|---|---|
| C=C1CC=NSC1 | 0 |
| C=C1CC(=NS)C1 | 97 ± 9 |
| C=C1CC(N=S)C1 | 173 ± 9 |

---

| isomer | energy |
|---|---|
| CCC[SiH](O)CCC | 0 |
| CCCC(CC)[SiH2]O | 46 ± 2 |
| CCC[SiH2]C(O)CC | 196 ± 2 |

---

| isomer | energy |
|---|---|
| C#CC12CCN=C1CCS2 | 0 |
| C=C1[C@]23CCS[C@]12CC=N3 | 15 ± 3 |
| C#CC12CCNC1=CCS2 | 31 ± 3 |